C#CCC1=CC(=O)OC1=O with 12 partners: lowest calculated barriers found (gas phase, no zero-point energy; reactants and products apart; machine-learned potential, ±0.8 kcal/mol)

barrier and reaction energy in kcal/mol
methylborane → C#CC[C@H]1C(=O)OC(=O)[C@@H]1BC   1.4   -32.2
pyridine → O=C1C=C(CC2=C[C@H]3C=C[C@@H]2C=N3)C(=O)O1   35.3   -14.5
1-methoxybutadiene → C#CC[C@]12C(=O)OC(=O)[C@H]1CC=C[C@@H]2OC   18.1   -35.7
hydrogen fluoride → C#CCC1=CC(=O)OC1(O)F   38.5   0.1
hydrazine → C#CC/C(=C/C(=O)NN)C(=O)O   15.4   -15.0
methanethiol → C#CC/C(=C/C(=O)SC)C(=O)O   38.1   -6.9
formonitrile oxide → C#CC[C@]12C=NO[C@H]1C(=O)OC2=O   14.0   -36.6
nitrone → C#CC[C@]12ON(C)C[C@H]1C(=O)OC2=O   9.1   -25.8
hydrogen bromide → C#CCC1=CC(=O)OC1(O)Br   31.7   -0.7
performic acid → O=C1C=C(CC2=CO2)C(=O)O1.O=CO   24.7   -14.3
cyclopentadiene → C#CC[C@]12C(=O)OC(=O)[C@H]1[C@H]1C=C[C@@H]2C1   11.8   -28.5
hydroxylamine → C#CC/C(=C/C(=O)NO)C(=O)O   24.4   -11.2